Computed reactions, easiest found (gas phase, no zero-point energy; products apart; closed-shell steps only; ±2 kJ/mol)

reaction, barrier, reaction energy (kJ/mol)
C=NNC(=C/O)/C(C)=N\C -> C=NN/C(C=O)=C(\C)NC | 112 | -71
C=NNC(=C/O)/C(C)=N\C -> C/N=C(/C)[C@@]12NN1C[C@@H]2O | 240 | 63
C=NNC(=C/O)/C(C)=N\C -> C=NC(C)=C=CO.C=NN | 310 | 152
C=NNC(=C/O)/C(C)=N\C -> C#N.C/N=C(/C)[C@@H]1N[C@@H]1O | 312 | 1
NN(CF)CCO -> C=CN(N)CF.O | 308 | 38
NN(CF)CCO -> [NH3+]N([CH-]F)CCO | 341 | 304
NN(CF)CCO -> C[CH-][N+](=N)CF.O | 369 | 104
NN(CF)CCO -> NN(CF)CC=O.[H][H] | 397 | 121
NN(CF)CCO -> C=O.CN(N)CF | 427 | 88